Computed reactions, easiest found (electronic energies, gas phase; products apart; closed-shell steps only; ±0.6 kcal/mol)

**C=C(C)N(C)C=O**
- CN=C(C)C.[C-]#[O+]: barrier 66.5 kcal/mol, reaction energy 10.8 kcal/mol  (loss of carbon monoxide)
- C/N=C(/C)CC=O: barrier 69.2 kcal/mol, reaction energy 13.1 kcal/mol  ([1,3] shift of a group)
- C/N=C/O.C=C=C: barrier 72.5 kcal/mol, reaction energy 48.2 kcal/mol
- C=C1CC(O)N1C: barrier 80.0 kcal/mol, reaction energy 23.6 kcal/mol
- C=NC(=C)C.C=O: barrier 91.9 kcal/mol, reaction energy 43.0 kcal/mol  (loss of formaldehyde)
- C=C1COCN1C: barrier 97.5 kcal/mol, reaction energy 20.6 kcal/mol


**CO[SiH]1OCCNC1=O**
- CO[SiH]1OCCN=C1O: barrier 41.8 kcal/mol, reaction energy 8.0 kcal/mol  ([1,3] hydrogen shift)
- C=CO[SiH](OC)C(=N)O: barrier 81.7 kcal/mol, reaction energy 19.9 kcal/mol
- CO[Si]12OCCN1C2=O.[H][H]: barrier 85.6 kcal/mol, reaction energy 52.8 kcal/mol  (loss of hydrogen)
- CCNC(=O)[Si](=O)OC: barrier 86.7 kcal/mol, reaction energy 9.2 kcal/mol
- C=CO[SiH](OC)C(N)=O: barrier 92.3 kcal/mol, reaction energy 8.2 kcal/mol


**C=C=C1N=C(CC)C1=N**
- CC#C/N=C(\C#N)CC: barrier 39.3 kcal/mol, reaction energy -19.1 kcal/mol
- C=C=C/N=C(\C#N)CC: barrier 76.6 kcal/mol, reaction energy -19.7 kcal/mol
- C=C=C(C#N)/N=C/CC: barrier 80.2 kcal/mol, reaction energy -19.4 kcal/mol
- C=CC1=N/C(=C/C)C1=N: barrier 81.8 kcal/mol, reaction energy -16.2 kcal/mol  ([1,5] hydrogen shift)
- C#CC1=NC(CC)C1=N: barrier 85.2 kcal/mol, reaction energy 1.9 kcal/mol  ([1,5] hydrogen shift)